Retro-[2+2] cycloaddition, calculated barrier and reaction energy (gas phase, no zero-point energy; products apart; closed-shell steps only; machine-learned potential)

(barrier, reaction energy; kcal/mol)
C=C1OC(=S)C1(N)O | C=C=C(N)O.O=C=S | 50 ± 1 | -6 ± 1
C/C(N)=C/N1CCC1=O | C/C(N)=C/N=C=O.C=C | 51 ± 1 | 17 ± 1
CO[C@@H]1C[C@@](C)(Cl)N1 | C=COC.CC(=N)Cl | 62 ± 1 | 13 ± 1
B[C@@]1(C)CC[C@H]1O | BC(=C)C.C=CO | 67 ± 1 | 17 ± 1
C[C@@H]1OC[C@]1(O)Cl | C/C=C(/O)Cl.C=O | 67 ± 2 | 13 ± 1
C[C@@]1(O[C@H](O)C=O)CCN1 | C=C.CC(=N)OC(O)C=O | 80 ± 2 | 8 ± 1